Substituent effects on [R]C=CCCl with methoxide (loss of chloride), calculated (gas phase, no zero-point energy; relative to the pair in contact; products in contact; lowest routes found; ±3 kJ/mol)

R = methylthio: CS/C=C/CCl.C[O-] → C=C=CSC.CO.[Cl-]

R,barrier / kJ/mol,reaction energy / kJ/mol
chloromethyl,13,-77
aminomethyl,13,-110
dimethylphosphino,13,-96
4-pyridyl,14,-79
cyanomethyl,16,-77
H,17,-95
oxiranyl,18,-95
methylthio,41,-84